Calculated reaction energies (electronic energies, gas phase; machine-learned potential, ±2 kJ/mol)

reactant: ClC#C[C@H]1[C@@H]2O[C@H]12
product: O=C/C=C\C#CCl
reaction energy: -250 kJ/mol

reactant: ClC#C[C@H]1[C@@H]2O[C@H]12
product: OC1C=C1C#CCl
reaction energy: -84 kJ/mol